Computed reactions, easiest found (gas phase, electronic energies; reactants and products apart; machine-learned potential)

CC(=O)OC[Si](C)(C)C.CS
  CSC(C)(O)OC[Si](C)(C)C   barrier 39.5 ± 0.8 kcal/mol, ΔE = 3.0 ± 0.8 kcal/mol
  C.CSC(=O)OC[Si](C)(C)C   barrier 78.5 ± 0.8 kcal/mol, ΔE = -4.4 ± 0.8 kcal/mol

---

CCCOC(C)=O.CS
  CCCOC(C)(O)SC   barrier 39.8 ± 0.6 kcal/mol, ΔE = 3.8 ± 0.6 kcal/mol
  C.CCCOC(=O)SC   barrier 81.6 ± 0.6 kcal/mol, ΔE = -4.3 ± 0.6 kcal/mol
  CCCOC(C)OSC   barrier 86.2 ± 2.1 kcal/mol, ΔE = 21.4 ± 0.6 kcal/mol